Lowest calculated barriers found (gas phase, electronic energies; reactants and products apart; closed-shell steps only)

reactant: CCCCC(N)C(C)=O
product: CCCC[C@@H]1N[C@@]1(C)O
barrier: 61.5 ± 0.6 kcal/mol
reaction energy: 20.4 ± 0.6 kcal/mol

reactant: CCCCC(N)C(C)=O
product: CCCC[C@@H]1N[C@]1(C)O
barrier: 63.4 ± 0.6 kcal/mol
reaction energy: 19.1 ± 0.6 kcal/mol

reactant: CCCCC(N)C(C)=O
product: C=C(O)C(N)CCCC
barrier: 68.6 ± 0.6 kcal/mol
reaction energy: 11.5 ± 0.6 kcal/mol

reactant: CCCCC(N)C(C)=O
product: CC(=O)C=N.CCCC
barrier: 105.7 ± 0.6 kcal/mol
reaction energy: 19.2 ± 0.6 kcal/mol

---

reactant: C=CC(N)(F)/C(=C/Cl)N=C
product: C=CC(=N)/C(=C/Cl)N=C.F
barrier: 39.1 ± 0.7 kcal/mol
reaction energy: 12.8 ± 0.7 kcal/mol

reactant: C=CC(N)(F)/C(=C/Cl)N=C
product: C=C=C(N)/C(=C/Cl)N=C.F
barrier: 43.6 ± 0.7 kcal/mol
reaction energy: 28.2 ± 0.7 kcal/mol

reactant: C=CC(N)(F)/C(=C/Cl)N=C
product: C=C[C@@](N)(F)C1=NC[C@H]1Cl
barrier: 49.0 ± 0.7 kcal/mol
reaction energy: 2.5 ± 0.7 kcal/mol

reactant: C=CC(N)(F)/C(=C/Cl)N=C
product: C=N[C@@]12[C@@H](C[C@@H]1Cl)[C@]2(N)F
barrier: 50.0 ± 0.7 kcal/mol
reaction energy: 13.2 ± 0.7 kcal/mol

reactant: C=CC(N)(F)/C(=C/Cl)N=C
product: C=CC(=N)F.CN=C=CCl
barrier: 66.2 ± 0.7 kcal/mol
reaction energy: 25.0 ± 0.7 kcal/mol

reactant: C=CC(N)(F)/C(=C/Cl)N=C
product: C#C.C=N/C(CCl)=C(\N)F
barrier: 78.1 ± 0.7 kcal/mol
reaction energy: 34.8 ± 0.7 kcal/mol

---

reactant: CC1(C)CC[C@@H]2N[C@@H]21
product: CC1(C)C=NCCC1
barrier: 65.5 ± 0.6 kcal/mol
reaction energy: -11.2 ± 0.6 kcal/mol

reactant: CC1(C)CC[C@@H]2N[C@@H]21
product: CC1(C)CCC=NC1
barrier: 65.8 ± 0.6 kcal/mol
reaction energy: -11.8 ± 0.6 kcal/mol

reactant: CC1(C)CC[C@@H]2N[C@@H]21
product: CC1(C)CCC(=N)C1
barrier: 65.9 ± 2.1 kcal/mol
reaction energy: -16.5 ± 0.6 kcal/mol

reactant: CC1(C)CC[C@@H]2N[C@@H]21
product: CC1(C)CCCC1=N
barrier: 65.9 ± 2.1 kcal/mol
reaction energy: -16.6 ± 0.6 kcal/mol

reactant: CC1(C)CC[C@@H]2N[C@@H]21
product: CC1(C)CC=CC1N
barrier: 69.2 ± 0.6 kcal/mol
reaction energy: -7.7 ± 0.6 kcal/mol

reactant: CC1(C)CC[C@@H]2N[C@@H]21
product: CC1(C)CCC=CN1
barrier: 84.8 ± 2.1 kcal/mol
reaction energy: -12.7 ± 0.6 kcal/mol

---

reactant: NN(F)F.OC=C1CCC1
product: F.N=NF.O=CC1CCC1
barrier: 4.1 ± 0.7 kcal/mol
reaction energy: -46.5 ± 0.7 kcal/mol

---

reactant: N=C/C(=C/Br)OCF
product: N=C[C-](CBr)/[O+]=C/F
barrier: 58.5 ± 0.6 kcal/mol
reaction energy: 33.6 ± 0.6 kcal/mol

reactant: N=C/C(=C/Br)OCF
product: N=C[C-](CBr)/[O+]=C\F
barrier: 66.0 ± 0.7 kcal/mol
reaction energy: 42.1 ± 0.6 kcal/mol

reactant: N=C/C(=C/Br)OCF
product: C#N.FCO/C=C\Br
barrier: 101.1 ± 0.6 kcal/mol
reaction energy: 8.6 ± 0.6 kcal/mol

---

reactant: C#CCN=C.C=C1OC1(C)C
product: C=NC=C=CCC1OC1(C)C
barrier: 38.5 ± 0.8 kcal/mol
reaction energy: -32.8 ± 0.8 kcal/mol

---

reactant: CC1(C)CSCCC1(C)CS
product: C=S.CC1CCSCC1(C)C
barrier: 82.2 ± 0.8 kcal/mol
reaction energy: 24.1 ± 0.8 kcal/mol

reactant: CC1(C)CSCCC1(C)CS
product: CC(C)(C)C(C)(CS)CC=S
barrier: 83.2 ± 2.2 kcal/mol
reaction energy: 20.4 ± 0.8 kcal/mol

reactant: CC1(C)CSCCC1(C)CS
product: C=CC(C)(CS)C(C)(C)CS
barrier: 83.7 ± 2.1 kcal/mol
reaction energy: 25.1 ± 0.8 kcal/mol

reactant: CC1(C)CSCCC1(C)CS
product: CC1(C)CSCCCC1(C)S
barrier: 86.6 ± 0.8 kcal/mol
reaction energy: 4.8 ± 0.8 kcal/mol

---

reactant: C=C=N/C(C)=N/CP
product: C=C/N=C(/C)N1CP1
barrier: 45.9 ± 0.6 kcal/mol
reaction energy: -8.2 ± 0.6 kcal/mol